Loss of cyanide, calculated reaction energy (gas phase, no zero-point energy; relative to the pair in contact; products in contact; machine-learned potential, ±0.7 kcal/mol)

reaction energy in kcal/mol
C=C[O-].N=C[N+](=O)[O-] | C=CO.O=NO.[C-]#N | -29.4
N=Cc1cccs1.[N-]=[N+]=[N-] | [C-]#N.[N-]=[N+]=N.c1ccsc1 | 6.7
C[S-].N=COC(F)(F)F | CS.OC(F)(F)F.[C-]#N | -30.2
C=CCC=N.C=C[O-] | C=CC.C=CO.[C-]#N | -13.8
C=C[O-].N#CC=N | C#N.C=CO.[C-]#N | -11.4
CC(=O)[O-].N=COC(F)(F)F | CC(=O)O.OC(F)(F)F.[C-]#N | -22.2
C[S-].N=COc1ccccc1 | CS.Oc1ccccc1.[C-]#N | -16.4